Calculated relative energies of isomers, kcal/mol (gas phase, electronic energies; best shapes found)

CC[B-]#[S+] < C=CBS < SB1CC1
0.0, 19.8 ± 0.3, 33.0 ± 0.3

OC1C=NCS1 < OC/N=C\C=S < O[S+]1[CH-]C=NC1 < [O-][N+]1=CCSC1 < ON1C=CSC1 < C=[N+](O)/C=C\[S-] < ON1[C]CSC1
0.0, 22.2 ± 0.4, 32.4 ± 0.4, 37.6 ± 0.4, 40.2 ± 0.4, 56.3 ± 0.5, 62.2 ± 0.4

O=C=NP(O)COCCl < OC1=NP(O)COC1Cl < COC(Cl)/C(O)=N\P=O < COC(Cl)C(=O)/N=P\O < [O-]P1COC(Cl)C(O)=[NH+]1
0.0, 6.9 ± 0.6, 11.9 ± 0.6, 13.2 ± 0.6, 28.4 ± 0.6

C=C(F)[C@](C)(N)[C@H](C)C=O < C=C(F)C(C)(N)C(=C)CO < C=C(F)[C@](C)(N)[C@@]1(C)CO1
0.0, 13.2 ± 0.7, 18.7 ± 0.7